Hydrogen shift, calculated reaction energy and barrier (gas phase, electronic energies; closed-shell steps only; machine-learned potential)

reaction energy, barrier in kcal/mol
C=C(C)C1(F)OC(P)=[O+][BH-]1C → C=C(C)[C@]1(F)O[C@H](P)OB1C: -17.6 ± 0.8, 38.2 ± 0.8
S=C1CCP2CC1SC=N2 → [S-]C1=CCP2CC1SC=[NH+]2: 28.5 ± 0.8, 53.9 ± 0.7
O=C1CCN(C[SiH3])CS1 → [O-]C1=CC[NH+](C[SiH3])CS1: 40.7 ± 0.6, 54.9 ± 0.6
CN1NCC=CC1=O → C[NH+]1NC=CC=C1[O-]: 31.0 ± 0.6, 55.5 ± 0.6
COCN1CCC=N1 → COC[NH+]1CC=C[N-]1: 38.6 ± 0.6, 59.5 ± 0.6
[NH2+]=C1CCN=[B-]1P → NC1CC=NB1P: -8.9 ± 0.5, 60.0 ± 0.6
CCC1CC(CF)=C(C)O1 → CCC1=[O+][C-](C)C(CF)C1: 49.0 ± 2.1, 71.2 ± 0.7
C=C1NC(=O)CS1 → C=C1N=C([O-])C[SH+]1: 48.3 ± 0.5, 76.2 ± 0.5
NC1=NCNC1=O → NC1=[NH+]CN=C1[O-]: 22.9 ± 0.5, 91.0 ± 0.5
[BH3-][S+]=C=NCc1ccc(Cl)cc1 → [BH3-]SC#[N+]/C=C1/C=CC(Cl)=CC1: 23.9 ± 0.9, 98.6 ± 0.8